Reactions found by calculation (gas phase, no zero-point energy; closed-shell steps only)

C=C(Cl)[C:1]1=[C:2](F)[C@H](O)C[C@H]1[CH3:3] → C=C(Cl)[C@@:1]12[C@@H](C[C@@H](O)[C@H:2]1F)[CH2:3]2 (rearrangement): broken C3–H4; formed C1–C3, C2–H4; barrier 335 ± 9 kJ/mol; energy change 29 ± 3 kJ/mol